Addition: 6 computed examples (electronic energies, gas phase; relative to separate molecules; closed-shell steps only)

reaction energy, barrier in kJ/mol
C=CN(C)C.OCS | CC(SCO)N(C)C | -85 ± 2 | 90 ± 2
C=C(C)CO.O=CO | C=C(C)COC(O)O | -7 ± 1 | 156 ± 1
OCc1ccc(C(F)(F)F)cc1.[SiH4] | OCC1=CC([SiH3])C(C(F)(F)F)=CC1 | +7 ± 4 | 196 ± 4
C#N.OCc1cccs1 | C=NC1C=CS/C1=C\O | +57 ± 3 | 200 ± 3
C=CC(=C)OC.OC[SiH3] | C/C=C(/C[SiH2]CO)OC | -128 ± 3 | 204 ± 3
BO.N#Cc1ccc(CO)cc1 | BOC1(CO)C=CC(C#N)=CC1 | +83 ± 4 | 277 ± 4